[1,2] shift of a group, calculated (gas phase, no zero-point energy; closed-shell steps only)

(reaction energy, barrier; kJ/mol)
CC(=S)C1(Cl)OCCS1 | C/C([S-])=C1\OCC[S+]1Cl | 83 ± 3 | 112 ± 3
O=NC1(CF)CCPN1F | O=NC1(CF)CC[PH](F)=N1 | -292 ± 3 | 118 ± 3
CCSC(Cl)(CC)CN | CC[C-](CN)[S+](Cl)CC | 119 ± 3 | 147 ± 3
NC1(N=O)CC[SiH2]C1 | NC1=[N+]([O-])C[SiH2]CC1 | -27 ± 2 | 161 ± 2
CCN=C=C1C=CO1 | CC/N=C1\[C]OC=C1 | 3 ± 2 | 178 ± 2
CC1CONCN1 | CC1C[NH+]([O-])CN1 | 53 ± 2 | 246 ± 9
O=C1CCC1[N+](=O)[O-] | O=NOC1CCC1=O | 1 ± 2 | 267 ± 3
CC(C)(C)C1CCC1=O | CC(C)(C)C1CC[C]O1 | 164 ± 2 | 350 ± 9